Calculated reaction energies (gas phase, electronic energies; products apart; closed-shell steps only; ±2 kJ/mol)

Reactant: CO[C@@H]1C[C@@]1(C)P
Product: COCCC(C)=P
Reaction energy: -31 kJ/mol

Reactant: CO[C@@H]1C[C@@]1(C)P
Product: COC(C)C(C)=P
Reaction energy: -46 kJ/mol

Reactant: CO[C@@H]1C[C@@]1(C)P
Product: CO/C(C)=C(\C)P
Reaction energy: -48 kJ/mol

Reactant: CO[C@@H]1C[C@@]1(C)P
Product: C.COC1CC1=P
Reaction energy: 120 kJ/mol